Computed reactant, transition state and product (gas phase, no zero-point energy; from a machine-learned potential, ±0.6 kcal/mol)

COC1(C=S)NC1(C)C → CO/C(=C\[S-])[NH+]=C(C)C (ring opening)

Start (Å)
C 2.122 -0.041 1.623
O 1.585 0.238 0.334
C 0.220 0.368 0.332
C -0.326 1.667 0.771
S 0.534 2.980 1.158
N -0.535 -0.849 0.712
C -0.538 -0.430 -0.693
C 0.272 -1.312 -1.607
C -1.817 0.074 -1.312
H 1.728 -0.985 1.996
H 3.197 -0.108 1.492
H 1.895 0.763 2.325
H -1.411 1.709 0.823
H -1.405 -0.589 1.167
H 0.564 -0.762 -2.501
H -0.336 -2.165 -1.909
H 1.165 -1.672 -1.108
H -2.406 -0.779 -1.650
H -2.429 0.648 -0.620
H -1.604 0.697 -2.180

Saddle point (Å), 25.0 kcal/mol above the start
C 1.960 -0.710 1.938
O 1.730 0.386 1.058
C 0.460 0.625 0.730
C 0.098 1.871 0.191
S 1.098 3.156 -0.086
N -0.448 -0.468 0.665
C -0.736 -0.345 -0.677
C 0.297 -0.772 -1.665
C -2.124 -0.086 -1.156
H 1.512 -1.622 1.547
H 3.036 -0.811 2.006
H 1.548 -0.495 2.925
H -0.970 1.960 0.009
H -1.207 -0.498 1.329
H 0.383 -0.042 -2.470
H 0.013 -1.728 -2.115
H 1.272 -0.883 -1.198
H -2.569 -1.014 -1.531
H -2.760 0.306 -0.364
H -2.123 0.624 -1.984

Product (Å), 6.5 kcal/mol from the start
C 2.271 -0.389 2.028
O 1.262 0.590 1.762
C 0.843 0.610 0.462
C 1.569 1.149 -0.583
S 3.116 1.764 -0.485
N -0.458 0.164 0.383
C -1.259 -0.218 -0.601
C -0.774 -0.360 -1.994
C -2.690 -0.477 -0.270
H 3.152 -0.187 1.422
H 2.512 -0.296 3.081
H 1.888 -1.391 1.821
H 1.053 1.202 -1.534
H -0.862 0.118 1.314
H -0.751 0.593 -2.527
H -1.437 -1.029 -2.541
H 0.242 -0.761 -2.006
H -3.012 -1.429 -0.691
H -2.859 -0.499 0.806
H -3.336 0.297 -0.692

Bond lengths, start to saddle to product (Å; atoms in order): C3–C7 1.50, 2.09, 2.50